Loss of ethylene, calculated barrier and reaction energy (electronic energies, gas phase; products apart; closed-shell steps only)

(barrier, reaction energy; kcal/mol)
CCO/C=C(\C)OC → C=C.COC(C)C=O: 51.0 ± 0.3, 11.7 ± 0.3
CCOC(=O)COC → C=C.COCC(=O)O: 54.0 ± 0.3, 18.3 ± 0.3
CC[C@@](C)(Cl)/C(=N/C)[C@H](C)O → C=C.CN/C(=C(\C)Cl)C(C)O: 59.8 ± 0.8, 30.8 ± 0.8
CC#CC(CC)(CCl)NC → C=C.CC=C=C(CCl)NC: 61.9 ± 0.7, 24.5 ± 0.7
CCN(CN)/N=C(\N)COC → C=C.COCC(N)/N=N/CN: 63.5 ± 0.8, 37.9 ± 0.8
CCO[C@@H](OC)[C@H](C)CC → C=C.CC[C@@H](C)[C@@H](O)OC: 71.4 ± 0.4, 16.2 ± 0.4
CCOC(O)C(=O)OC → C=C.COC(=O)C(O)O: 73.0 ± 0.4, 18.7 ± 0.4
BNCC(=C=O)CC → BNCC#CO.C=C: 74.3 ± 0.6, 58.1 ± 0.6
C=CC(F)(CC)NCC → C=C.C=CC(N)(F)CC: 77.2 ± 0.6, 19.2 ± 0.6
C=CC(C)(O)SP(C)CC → C=C.CCP(C)SC(C)=O: 83.9 ± 0.7, 7.0 ± 0.7
C=CC(F)(CC)NCC → C=C.CC/N=C(\F)CC: 103.6 ± 0.6, 16.8 ± 0.6
CCC(C)(CF)B(C)OC → C=C.COB(C)C(C)CF: 104.1 ± 0.8, 25.4 ± 0.7